Computed reactions, easiest found (gas phase, no zero-point energy; closed-shell steps only; ±0.7 kcal/mol)

{
 "reactant": "C/C=C(/Br)B(O)CCC",
 "reactions_kcal_mol": [
  {
   "product": "CCCB1OC1(Br)CC",
   "reaction_energy": 26.4,
   "barrier": 69.3
  }
 ]
}